Easiest reactions found, calculated (gas phase, no zero-point energy; relative to the pair in contact; products in contact; closed-shell steps only; from a machine-learned potential)

CSC1=CC(=O)OC1=O.[Br-]
* CBr.O=C1C=C([S-])C(=O)O1, ΔE = 5.6 ± 0.8 kcal/mol, barrier 58.5 ± 0.7 kcal/mol  (substitution at carbon)
* O=C1C=C(SBr)C(=O)O1.[CH3-], ΔE = 55.6 ± 2.1 kcal/mol, barrier 65.0 ± 2.1 kcal/mol  (substitution at sulfur)